Calculated reactions (gas phase, electronic energies; relative to separate molecules; ±0.8 kcal/mol)

**C=P(C)(C)C.ClC1CO1**

| product | barrier (kcal/mol) | kind |
|---|---|---|
| CP(C)(C)(C)C1(Cl)CO1 | 16.4 | addition |
| CP1(C)(C)CC(Cl)CO1 | 40.1 |  |